Computed reactions, easiest found (gas phase, electronic energies; reactants and products apart)

reaction, barrier, reaction energy (kcal/mol)
OC(O)=CC=S.SC=C1COC1 -> OC(O)=CC(S)C1(C=S)COC1 | 29.7 ± 0.9 | -7.5 ± 0.8
OC(O)=CC=S.SC=C1COC1 -> OC(O)C(C=S)C1(C=S)COC1 | 44.6 ± 0.8 | -1.4 ± 0.8
OCOCCF -> C=O.OCCF | 48.2 ± 0.4 | +15.9 ± 0.4
OCOCCF -> C1COCO1.F | 62.6 ± 0.5 | +6.1 ± 0.4
OCOCCF -> C=COCO.F | 66.0 ± 0.4 | +10.2 ± 0.4
OCOCCF -> C=CF.OCO | 77.1 ± 0.4 | +14.5 ± 0.4
OCOCCF -> CO.O=CCF | 79.8 ± 0.4 | +15.4 ± 0.4
OCOCCF -> C=[O+][CH-]CF.O | 80.0 ± 0.4 | +65.2 ± 0.4
OCOCCF -> F.OC1CCO1 | 94.2 ± 0.4 | +9.4 ± 0.4
FC#CC1=C=CN=C1 -> FC1=C=C=C=CN=C1 | 53.1 ± 2.1 | -21.2 ± 2.2
FC#CC1=C=CN=C1 -> FC#CC1=CN=C=C1 | 62.0 ± 2.2 | -2.6 ± 2.2
FC#CC1=C=CN=C1 -> [C-]#[N+]C=C=C=C=CF | 65.0 ± 2.4 | -37.1 ± 2.1
CC[C@H]1S[C@](N)(CCl)[C@]1(N)F -> CC[C@@H](S)[C@@](N)(F)C(=N)CCl | 36.7 ± 0.8 | +5.1 ± 0.8
CC[C@H]1S[C@](N)(CCl)[C@]1(N)F -> CCC(SC(=N)CCl)[C-]([NH3+])F | 73.0 ± 0.8 | +66.4 ± 0.8
NO[C@]12S[C@H]1C=C2Cl -> NOC1=C(Cl)[C@@H]2S[C@H]12 | 14.2 ± 0.6 | -3.8 ± 0.6
NO[C@]12S[C@H]1C=C2Cl -> [O-][NH2+]C1C=C(Cl)C1=S | 30.1 ± 0.6 | -0.7 ± 0.6
NO[C@]12S[C@H]1C=C2Cl -> NOc1sccc1Cl | 31.7 ± 2.1 | -52.4 ± 0.6
NO[C@]12S[C@H]1C=C2Cl -> NOC1(Cl)C=CC1=S | 34.4 ± 0.7 | -19.6 ± 0.6
NO[C@]12S[C@H]1C=C2Cl -> ClC1=C2SC2C1.N=O | 88.0 ± 0.6 | +60.8 ± 0.6
C=C(N)CC(=C)C(F)=C=N -> C=C1CC(=[NH2+])CC([NH-])=C1F | 18.1 ± 0.7 | +4.0 ± 2.1
C=C(N)CC(=C)C(F)=C=N -> N=C=C(F)[C@]12CC[C@@]1(N)C2 | 56.2 ± 0.7 | +18.4 ± 0.7
C=C(N)CC(=C)C(F)=C=N -> C=C1C/C(=C(/F)C=N)CN1 | 65.5 ± 0.7 | -22.1 ± 0.7
C=C1CC=NC2=C1C2 -> C=C=C1C/C1=N/C=C | 37.3 ± 0.6 | +11.4 ± 0.6
C=C1CC=NC2=C1C2 -> C=C1C=CN=C2CC12 | 43.4 ± 0.6 | -18.6 ± 0.6
C=C1CC=NC2=C1C2 -> C1C2=NC3CC(=C12)C3 | 53.1 ± 0.6 | +51.5 ± 0.6
C=C1CC=NC2=C1C2 -> CC1=C2C=C2N=CC1 | 65.5 ± 0.6 | +6.5 ± 0.6
C=C1CC=NC2=C1C2 -> C=C1CCN=C2C=C12 | 85.6 ± 0.6 | +3.1 ± 0.6
N#C[C@H]1O[C@H]2N[C@@H]12 -> N#CC1[CH-][NH+]=CO1 | 41.8 ± 2.1 | +4.1 ± 0.5